Isomers, calculated energies in kcal/mol (gas phase, no zero-point energy; best shapes found; ±0.6 kcal/mol)

isomer,energy
C=C(S)N(N)/C=C/C,0
C=C([S-])/[N+](N)=C\CC,8
C=C[C@@H]1N(N)[C@@]1(C)S,8
CC1[CH-][N+](N)=C(S)C1,10
C=C([S-])[NH+](N)/C=C/C,18

---

isomer,energy
CS(=O)(=O)C(O)CC=O,0
CS(=O)(=O)[C@@H]1C[C@@H](O)O1,11
C=S1(=O)OC(O)CC1O,41
CS1(=O)=C(O)CC(O)O1,53
CS(=O)(O)=C(O)CC=O,53